Computed reactions, easiest found (gas phase, no zero-point energy; reactants and products apart; closed-shell steps only; machine-learned potential)

**CSN=C1COCOC1**
→ C[SH+][N-]C1=COCOC1: barrier 52.8 ± 0.6 kcal/mol; energy change 40.2 ± 0.7 kcal/mol
→ C=S.N=C1COCOC1: barrier 58.6 ± 0.6 kcal/mol; energy change 21.4 ± 0.6 kcal/mol
→ C=C(COC=O)NSC: barrier 64.6 ± 0.6 kcal/mol; energy change -11.9 ± 0.7 kcal/mol
→ CSNC1=COCOC1: barrier 65.6 ± 0.6 kcal/mol; energy change 4.7 ± 0.6 kcal/mol
→ [CH]OC/C(CO)=N/SC: barrier 72.6 ± 0.6 kcal/mol; energy change 56.4 ± 0.7 kcal/mol
→ C.S=NC1=COCOC1: barrier 75.1 ± 0.6 kcal/mol; energy change 24.9 ± 2.1 kcal/mol
→ C=O.CSN=C1COC1: barrier 83.8 ± 0.6 kcal/mol; energy change 37.3 ± 0.6 kcal/mol

* * *

**CCC1CSSCC1=O**
→ CCC(CS)C(=O)C=S: barrier 62.3 ± 0.7 kcal/mol; energy change 24.8 ± 0.6 kcal/mol
→ CCC1CSSC=C1O: barrier 69.6 ± 0.6 kcal/mol; energy change 12.7 ± 0.6 kcal/mol
→ CCC1=C(O)CSSC1: barrier 72.8 ± 0.7 kcal/mol; energy change 10.7 ± 0.6 kcal/mol
→ C=C(CC)C(=O)CSS: barrier 76.7 ± 0.7 kcal/mol; energy change 17.6 ± 0.6 kcal/mol
→ CCCC1SSCC1=O: barrier 91.6 ± 0.7 kcal/mol; energy change 2.6 ± 0.6 kcal/mol

* * *

**C=CC1(S)NCNN1C**
→ C=CC(=S)NCNNC: barrier 28.3 ± 0.7 kcal/mol; energy change -5.6 ± 0.6 kcal/mol
→ C=CC(=S)N(C)NCN: barrier 31.2 ± 0.6 kcal/mol; energy change -6.6 ± 0.6 kcal/mol
→ C=CC1([S-])[NH2+]CNN1C: barrier 32.7 ± 0.6 kcal/mol; energy change 12.9 ± 0.6 kcal/mol
→ C/C=C(/S)NC/N=N\C: barrier 58.0 ± 0.7 kcal/mol; energy change 11.0 ± 0.6 kcal/mol
→ C=CC(N)(S)N(C)N=C: barrier 68.0 ± 0.6 kcal/mol; energy change 6.5 ± 0.7 kcal/mol
→ C=CC(S)(N=C)NCN: barrier 76.6 ± 0.6 kcal/mol; energy change -5.7 ± 0.6 kcal/mol
→ C[C@H]1N2CN[C@]1(S)N2C: barrier 90.5 ± 0.6 kcal/mol; energy change 12.5 ± 0.6 kcal/mol

* * *

**C=CC#CC1=COO1.C=N/C=C/SC**
→ C=N[C@H]1CC=C=C(C2=COO2)[C@@H]1SC: barrier 26.5 ± 2.3 kcal/mol; energy change -16.1 ± 1.0 kcal/mol